Calculated reactions, lowest barriers found (gas phase, no zero-point energy; products apart; machine-learned potential, ±0.8 kcal/mol)

Reactant: CC=C=C(OC)OC(C)(C)S
Product: C/C=C/C(=O)OC.CC(C)=S
Reaction energy: -33.6 kcal/mol
Barrier: 17.9 kcal/mol

Reactant: CC=C=C(OC)OC(C)(C)S
Product: C/C=C/C(=O)OC.C=C(C)S
Reaction energy: -29.2 kcal/mol
Barrier: 33.8 kcal/mol

Reactant: CC=C=C(OC)OC(C)(C)S
Product: CC(C)=S.CC=C=C(O)OC
Reaction energy: 11.2 kcal/mol
Barrier: 42.5 kcal/mol

Reactant: CC=C=C(OC)OC(C)(C)S
Product: C=O.CCC#COC(C)(C)S
Reaction energy: 19.7 kcal/mol
Barrier: 54.4 kcal/mol

Reactant: CC=C=C(OC)OC(C)(C)S
Product: C=C(C)OC(=C=CC)OC.S
Reaction energy: 21.2 kcal/mol
Barrier: 61.3 kcal/mol